Calculated reactions, lowest barriers found (gas phase, no zero-point energy; reactants and products apart; ±0.6 kcal/mol)

**CCC(CC)C(O)=S**
→ CCC(CC)C(=O)S: Ea = 30.0 kcal/mol   energy change -1.4 kcal/mol
→ C=C.CC/C=C(/O)S: Ea = 60.1 kcal/mol   energy change 43.5 kcal/mol
→ CCCCC.O=C=S: Ea = 77.7 kcal/mol   energy change -6.6 kcal/mol
→ CC[C@@H]1CC[C@]1(O)S: Ea = 81.8 kcal/mol   energy change 18.3 kcal/mol
→ CCC1CCC1=S.O: Ea = 95.4 kcal/mol   energy change 30.4 kcal/mol

**CO[SiH](CC=O)CCF**
→ C=CO[SiH](CCF)OC: Ea = 29.5 kcal/mol   energy change -14.6 kcal/mol
→ C=CO.CO/[SiH]=C/CF: Ea = 59.4 kcal/mol   energy change 63.4 kcal/mol
→ C=C[SiH](CC=O)OC.F: Ea = 60.3 kcal/mol   energy change 13.8 kcal/mol
→ CO[SiH](/C=C\O)CCF: Ea = 61.9 kcal/mol   energy change 5.6 kcal/mol
→ C=O.C=[Si](CCF)OC: Ea = 64.8 kcal/mol   energy change 55.9 kcal/mol

**C[SiH]1[BH-]([SH+]N2CCOC2)C1=N**
→ C[SiH](BSN1CCOC1)C=N: Ea = 27.3 kcal/mol   energy change -41.5 kcal/mol

**C/C(CN)=N/O.NNCC=S**
→ C=C(CN)N(O)SCCNN: Ea = 33.6 kcal/mol   energy change -0.1 kcal/mol

**C/N=C(/N)CS.CC=C=C(C)F**
→ C=N[C@@](N)(CS)[C@H](C)/C=C(\C)F: Ea = 31.4 kcal/mol   energy change -27.6 kcal/mol
→ C=C(F)/C=C/C.CNC(=N)CS: Ea = 32.0 kcal/mol   energy change -20.1 kcal/mol

**COC#CSC(N)O**
→ COC=C=S.NC=O: Ea = 18.6 kcal/mol   energy change -14.7 kcal/mol
→ COC#CS.NC=O: Ea = 21.8 kcal/mol   energy change -0.1 kcal/mol
→ COC=C=S.N=CO: Ea = 25.2 kcal/mol   energy change -3.9 kcal/mol
→ COC#CSC=O.N: Ea = 37.9 kcal/mol   energy change 5.6 kcal/mol

**C/N=C\C1=CNC1(C)CCF**
→ C/N=C\C(C=N)=C(\C)CCF: Ea = 30.7 kcal/mol   energy change -11.6 kcal/mol

**C=C/C(=N\C)C(=C)OCC**
→ C=N/C(=C\C)C(=C)OCC: Ea = 33.5 kcal/mol   energy change -3.4 kcal/mol
→ C=C[C-]([NH+]=C)C(=C)OCC: Ea = 67.1 kcal/mol   energy change 17.6 kcal/mol
→ C=C/C(N=C)=C(/C)OCC: Ea = 72.3 kcal/mol   energy change 0.4 kcal/mol